Retro-[2+2] cycloaddition, calculated barrier and reaction energy (gas phase, electronic energies; products apart; closed-shell steps only; machine-learned potential)

barrier, reaction energy in kcal/mol
CC1=COC1(F)C(=O)Cl → C#CC.O=C(F)C(=O)Cl: 60 ± 1, +7 ± 1
CCC[C@@H]1OC[C@@H]1F → C=CF.CCCC=O: 70 ± 1, +6 ± 1
C#C[C@@H]1CC[C@@]1(C)OC → C#C/C=C(/C)OC.C=C: 64 ± 2, +21 ± 1
C[C@@H](S)[C@]1(N)CCS1 → C=C.CC(S)C(N)=S: 60 ± 1, +14 ± 1
C[C@@H](O)O[C@H]1CC=N1 → C#N.C=COC(C)O: 63 ± 1, +2 ± 1
CCC[C@@H]1OC[C@@H]1F → C=O.CCC/C=C\F: 66 ± 2, +12 ± 1